Lowest calculated barriers found (gas phase, electronic energies; relative to separate molecules; products apart, ions in contact; closed-shell steps only; from a machine-learned potential)

From C[C@@]1(CN)O[C@@H]2C[C@@]21Cl
→ C/C(CN)=C(\Cl)CC=O: Ea = 43.8 ± 0.7 kcal/mol   ΔE -29.0 ± 0.6 kcal/mol

* * *

From O=C([O-])CC(F)F
→ C=CF.O=C([O-])F: Ea = 41.0 ± 0.5 kcal/mol   ΔE 7.6 ± 0.5 kcal/mol
→ C=CF.O=C=O.[F-]: Ea = 41.9 ± 0.5 kcal/mol   ΔE 27.5 ± 0.5 kcal/mol
→ [O-]/C(O)=C/C(F)F: Ea = 50.2 ± 0.5 kcal/mol   ΔE 16.5 ± 0.5 kcal/mol
→ [O-]/C(O)=C\C(F)F: Ea = 50.8 ± 0.5 kcal/mol   ΔE 15.7 ± 0.5 kcal/mol
→ F.O=C([O-])/C=C/F: Ea = 60.3 ± 0.5 kcal/mol   ΔE -1.8 ± 0.5 kcal/mol
→ F.[O-]C1=CC(F)O1: Ea = 79.0 ± 0.5 kcal/mol   ΔE 26.0 ± 0.5 kcal/mol

* * *

From C[C@@H]1O[C@@H](C)C1N
→ C=C[C@@H](N)[C@H](C)O: Ea = 63.9 ± 0.5 kcal/mol   ΔE -6.4 ± 0.5 kcal/mol
→ C/C=C/N.CC=O: Ea = 64.4 ± 0.5 kcal/mol   ΔE 5.8 ± 0.5 kcal/mol
→ C[C@@H]1[OH+][C@@H](C)[C-]1N: Ea = 91.3 ± 0.5 kcal/mol   ΔE 88.1 ± 0.5 kcal/mol

* * *

From O=C1CSBC(Cl)N1
→ Cl.O=C1CSBC=N1: Ea = 41.1 ± 0.6 kcal/mol   ΔE 27.7 ± 0.6 kcal/mol
→ OC1=NC(Cl)BSC1: Ea = 44.3 ± 0.6 kcal/mol   ΔE 11.7 ± 0.6 kcal/mol
→ OC1=CSBC(Cl)N1: Ea = 62.5 ± 0.6 kcal/mol   ΔE 16.6 ± 0.6 kcal/mol

* * *

From CSCNC(F)S
→ CSCNC=S.F: Ea = 29.5 ± 0.5 kcal/mol   ΔE -1.8 ± 0.5 kcal/mol
→ CSC[NH2+]C(F)[S-]: Ea = 32.2 ± 0.5 kcal/mol   ΔE 19.2 ± 0.5 kcal/mol
→ CSC/N=C\S.F: Ea = 41.1 ± 0.5 kcal/mol   ΔE 9.6 ± 0.5 kcal/mol
→ CSC/N=C\F.S: Ea = 50.1 ± 0.5 kcal/mol   ΔE 14.6 ± 0.5 kcal/mol
→ C=NC(F)S.CS: Ea = 63.3 ± 0.5 kcal/mol   ΔE 22.6 ± 0.5 kcal/mol
→ C=[S+]C.N=CF.[SH-]: Ea = 81.6 ± 2.1 kcal/mol   ΔE 75.3 ± 2.1 kcal/mol

* * *

From OP/C(=C/[SiH3])C1=CC1
→ OPC(C=[SiH2])=C1CC1: Ea = 33.0 ± 0.6 kcal/mol   ΔE 3.9 ± 0.6 kcal/mol
→ OP1/C(=C/[SiH3])C12CC2: Ea = 51.8 ± 2.1 kcal/mol   ΔE -14.4 ± 0.6 kcal/mol
→ OPC1=C2CC2[SiH2]C1: Ea = 62.9 ± 0.6 kcal/mol   ΔE -19.9 ± 0.6 kcal/mol
→ OPC1=C2C[C@@H]2[C@@H]1[SiH3]: Ea = 66.5 ± 0.6 kcal/mol   ΔE 34.7 ± 0.6 kcal/mol
→ [SiH3]CC1(C2=CC2)OP1: Ea = 66.5 ± 0.7 kcal/mol   ΔE 14.0 ± 0.6 kcal/mol

* * *

From C/C(N)=C/C=O.CC(Cl)OC=N
→ CC(=N)[C@@H](C=O)[C@H](N)O[C@@H](C)Cl: Ea = 44.6 ± 0.9 kcal/mol   ΔE -7.1 ± 0.8 kcal/mol
→ CC(=N)[C@@H](C=O)NCO[C@@H](C)Cl: Ea = 71.4 ± 0.8 kcal/mol   ΔE 3.8 ± 0.8 kcal/mol

* * *

From N=COC(N)(CCl)C(=O)O
→ NC=O.[NH2+]=C(CCl)C(=O)[O-]: Ea = 11.6 ± 0.7 kcal/mol   ΔE 14.5 ± 0.7 kcal/mol
→ N=C(CCl)C(=O)O.NC=O: Ea = 24.7 ± 0.7 kcal/mol   ΔE 2.8 ± 0.7 kcal/mol
→ N=C=O.NC(CCl)=C(O)O: Ea = 59.1 ± 0.7 kcal/mol   ΔE 11.6 ± 0.7 kcal/mol